Computed activation energies (gas phase, electronic energies; relative to separate molecules; closed-shell steps only; machine-learned potential)

# CC1=NN=CSC1

| product | barrier (kJ/mol) | kind |
|---|---|---|
| C=C(C)/N=N/C=S | 205 ± 9 | ring opening |
| CC1=CSC=[NH+][N-]1 | 225 ± 2 | hydrogen shift |
| CC1=CSCN=N1 | 239 ± 2 | [1,5] hydrogen shift |
| C=C1CSC=NN1 | 269 ± 2 | [1,3] hydrogen shift |
| C=C1CSCN=N1 | 293 ± 2 | [1,5] hydrogen shift |
| CC1=NN[C]SC1 | 294 ± 2 | [1,2] hydrogen shift |
| C[C@@H]1N=N[C@@H]2S[C@H]12 | 299 ± 2 |  |
| C1=NN2CC2CS1 | 328 ± 9 |  |

---

# O=[N+]([O-])c1cccc(-c2ccc(F)cc2)c1

| product | barrier (kJ/mol) | kind |
|---|---|---|
| O=NOc1cccc(-c2ccc(F)cc2)c1 | 270 ± 5 | [1,2] shift of a group |

---

# CNC(=C=N)CF

| product | barrier (kJ/mol) | kind |
|---|---|---|
| C=[NH+][C-](C=N)CF | 159 ± 2 | [1,4] hydrogen shift |
| C=C(NC)C(=N)F | 238 ± 2 | [1,3] shift of a group |
| CNC1(CF)C=N1 | 267 ± 2 |  |
| C/N=C(\C#N)CF.[H][H] | 324 ± 2 | loss of hydrogen |

---

# CCC(=O)/N=C\c1cccs1

| product | barrier (kJ/mol) | kind |
|---|---|---|
| CCC1C=CS/C1=C/N=C=O | 274 ± 3 | [1,5] shift of a group |

---

# CC/C(N)=C(/O)CO

| product | barrier (kJ/mol) | kind |
|---|---|---|
| C=C(O)/C(N)=C/C.O | 246 ± 2 | loss of water |
| C=O.CC/C(N)=C/O | 273 ± 2 | loss of formaldehyde |

---

# CCC1=CC12NO2

| product | barrier (kJ/mol) | kind |
|---|---|---|
| C#CCC.N=C=O | 100 ± 9 | loss of isocyanic acid |
| CCC1=CC/1=[NH+]/[O-] | 147 ± 2 | ring opening |

---

# C=C(CC)/C(Br)=C\O

| product | barrier (kJ/mol) | kind |
|---|---|---|
| CC/C(C)=C(\Br)C=O | 92 ± 2 | [1,5] hydrogen shift |

---

# C=CC=C.CSc1ccccc1

| product | barrier (kJ/mol) | kind |
|---|---|---|
| C=C[C@@H]1C[C@@H]2C=C[C@H]1C(SC)=C2 | 146 ± 4 | [4+2] cycloaddition |
| CSC1=CC=C[C@@H]2CC=CC[C@H]12 | 150 ± 4 | [4+2] cycloaddition |
| CS[C@@]12C=CC=C[C@@H]1CC=CC2 | 155 ± 4 | [4+2] cycloaddition |
| CSC1=C[C@@H]2CC=CC[C@@H]2C=C1 | 166 ± 4 | [4+2] cycloaddition |
| C=C=CC[C@@H]1C=CC=C[C@H]1SC | 261 ± 4 | addition |
| C=C=CCC1C=C(SC)C=CC1 | 270 ± 4 | addition |

---

# CCO[C@@H]1O[C@H]1NO

| product | barrier (kJ/mol) | kind |
|---|---|---|
| CCOC(O)/C=N/O | 138 ± 2 |  |
| CCOC1OC1=N.O | 296 ± 3 | loss of water |

---

# C=NC(=O)Cc1ccc(C#N)cc1

| product | barrier (kJ/mol) | kind |
|---|---|---|
| C=C1C=CC(C#N)=CC1CN=C=O | 158 ± 4 | [3,3] sigmatropic shift |
| C=N/C(O)=C\c1ccc(C#N)cc1 | 267 ± 4 | [1,3] hydrogen shift |
| C=NC(=O)[C@H]1[C@@H]2C=C(C#N)C=C[C@@H]21 | 313 ± 9 |  |
| N#CC1=C[C@@H]2CN3C(=O)CC2=C[C@@H]13 | 344 ± 4 |  |

---

# BO.Clc1ccccc1

| product | barrier (kJ/mol) | kind |
|---|---|---|
| OBC1C=CC(Cl)=CC1 | 157 ± 3 | addition |
| OBC1C=C(Cl)C=CC1 | 161 ± 3 | addition |
| OBc1ccc(Cl)cc1.[H][H] | 164 ± 3 |  |
| OBc1cccc(Cl)c1.[H][H] | 166 ± 3 |  |
| OB[C@@H]1C=CC=C[C@H]1Cl | 180 ± 3 | addition |
| OBC1C=CCC=C1Cl | 194 ± 3 | addition |
| OB[C@H]1C=C[C@H](Cl)C=C1 | 195 ± 3 | addition |
| OBC1C=CCC(Cl)=C1 | 198 ± 3 | addition |
| OBC1(Cl)C=CCC=C1 | 199 ± 3 | addition |
| BOC1(Cl)C=CC=CC1 | 282 ± 3 | addition |

---

# C[C@@]1(C=S)[C@H](CN)[C@@]1(O)F

| product | barrier (kJ/mol) | kind |
|---|---|---|
| C/C(=C/S)C(CN)C(=O)F | 39 ± 3 |  |